Loss of hydrogen cyanide: 12 computed examples (electronic energies, gas phase; reactants and products apart; closed-shell steps only; machine-learned potential)

barrier, reaction energy in kJ/mol
C=NN/C(C)=N\N=N | C#N.CC(=N)NN=N | 189 ± 2 | -84 ± 2
C[SiH2]C(C)(N)C(=C=S)C=N | C#N.C[SiH2]C(C)(N)C#CS | 202 ± 3 | 108 ± 3
C=CC(C)(N)CCC=N | C#N.C=CC(C)(N)CC | 424 ± 3 | 32 ± 3
N#CCCC(=S)OCF | C#N.C=CC(=S)OCF | 367 ± 9 | 122 ± 3
N#CCCC(=S)OCC(F)(F)F | C#N.C=CC(=S)OCC(F)(F)F | 370 ± 9 | 116 ± 4
N=C/C(=C\Br)S[SiH3] | C#N.[SiH3]S/C=C/Br | 438 ± 2 | 65 ± 2
CCC(C)(C=N)C(C)=O | C#N.CCC(C)C(C)=O | 390 ± 3 | 34 ± 3
CN1C(=S)OCC1C=N | C#N.CN1CCOC1=S | 426 ± 3 | 39 ± 3
C=C(C=N)SC(=O)F | C#N.C=CSC(=O)F | 452 ± 9 | 45 ± 2
C#[N+][O-].CP(C)CO | C#N.CPC.O=CO | 341 ± 9 | -228 ± 2
CC(C)CC(C)(C=N)C=O | C#N.C/C(=C/O)CC(C)C | 169 ± 3 | 63 ± 3
F[C@@]12C[C@@H]1C=NO2 | C#N.C=CC(=O)F | 143 ± 9 | -170 ± 2